Partners for O=CC(F)(F)F: lowest computed barriers found (gas phase, no zero-point energy; relative to separate molecules; closed-shell steps only; machine-learned potential, ±0.7 kcal/mol)

| partner | products | barrier (kcal/mol) | reaction energy (kcal/mol) |
|---|---|---|---|
| cyclopentadiene | FC(F)(F)[C@@H]1O[C@H]2C=C[C@@H]1C2 | 13 | -18 |
| pyrrole | FC(F)(F)[C@@H]1O[C@H]2C=C[C@@H]1N2 | 16 | 3 |
| isoprene | CC1=CCC(C(F)(F)F)OC1 | 19 | -34 |
| 1,3-butadiene | FC(F)(F)C1CC=CCO1 | 19 | -33 |
| ammonia | NC(O)C(F)(F)F | 23 | -19 |
| hydrogen cyanide | [C-]#[N+]C(O)C(F)(F)F | 59 | -1 |